Calculated barriers (gas phase, no zero-point energy; relative to separate molecules; closed-shell steps only; ±3 kJ/mol)

reaction, barrier (kJ/mol)
CC1C/C1=N\O.NC(=O)CCl>>CCCC#[N+][O-].N=C(O)CCl  250